Reactions found by calculation (electronic energies, gas phase; relative to separate molecules; products apart, ions in contact; from a machine-learned potential)

reactant: C[N+](=[CH2:3])[O-:4].N#C/C=C/[C:1](=O)[NH2:2]
product: CN([CH2:3][NH2:2])[O:4][C:1](=O)/C=C/C#N
bonds: broken C1–N2; formed C1–O4, N2–C3
barrier: 144 ± 3 kJ/mol
reaction energy: -52 ± 3 kJ/mol

reactant: N#C/C=C/[C:1](N)=[O:2].[O-][N+](=[CH2:3])[CH3:4]
product: N#C/C=C/[C:1](N)([OH:2])[CH2:3][N+]([O-])=[CH2:4]
bonds: broken C4–H5; formed C1–C3, O2–H5
barrier: 168 ± 3 kJ/mol
reaction energy: 0 ± 3 kJ/mol

reactant: C=[N+:2]([CH3:3])[O-:4].N#C/C=C/C(=O)[NH2:1]
product: C=[N:2][OH:4].N#C/C=C/C(=O)[NH:1][CH3:3]
bonds: broken N1–H5, N2–C3; formed N1–C3, H5–O4
barrier: 296 ± 3 kJ/mol
reaction energy: -27 ± 3 kJ/mol

reactant: C=[N+:3]([CH3:4])[O-:5].N#C/C=C/[C:1](N)=[O:2]
product: C=[N:3][O:5][C:1](N)(/C=C/C#N)[O:2][CH3:4]
bonds: broken N3–C4; formed C1–O5, O2–C4
barrier: 301 ± 3 kJ/mol
reaction energy: 16 ± 3 kJ/mol


reactant: C[N+](=[CH2:3])[O-:4].N#CC/[CH:1]=[CH:2]/C#N
product: CN1[CH2:3][C@H:2](C#N)[C@@H:1](CC#N)[O:4]1
bonds: formed C1–O4, C2–C3
barrier: 21 ± 3 kJ/mol
reaction energy: -128 ± 3 kJ/mol

reactant: C[N+](=[CH2:3])[O-:4].N#CC/C=C/[C:1]#[N:2]
product: CN1[CH2:3][N:2]=[C:1](/C=C/CC#N)[O:4]1
bonds: formed C1–O4, N2–C3
barrier: 51 ± 3 kJ/mol
reaction energy: -106 ± 3 kJ/mol

reactant: C[N+](=[CH2:3])[O-:4].N#CC/[CH:1]=C/C#[N:2]
product: CN1[CH2:3][N:2]=C=C[CH:1](CC#N)[O:4]1
bonds: formed C1–O4, N2–C3
barrier: 137 ± 3 kJ/mol
reaction energy: 54 ± 3 kJ/mol

reactant: C=[N+](C)[O-:4].N#C/[CH:1]=C/[CH2:2][C:3]#N
product: C=[N+](C)[O:4][CH:1](C#N)C=[CH2:2].N#[C-:3]
bonds: broken C2–C3; formed C1–O4
barrier: 296 ± 3 kJ/mol
reaction energy: 221 ± 3 kJ/mol

reactant: C=[N+]([O-])[CH3:3].N#CC/C=C/[C:1]#[N:2]
product: C=[N+]([O-])[CH2:3][C:1](/C=C/CC#N)=[NH:2]
bonds: broken C3–H4; formed C1–C3, N2–H4
barrier: 318 ± 9 kJ/mol
reaction energy: -32 ± 3 kJ/mol


reactant: CC/[CH:1]=[CH:2]/C#N.[O+](=[O:3])[O-:4]
product: CC[C@H:1]1[C@H:2](C#N)[O:3]O[O:4]1
bonds: formed C1–O4, C2–O3
barrier: 23 ± 3 kJ/mol
reaction energy: -210 ± 3 kJ/mol

reactant: CC/C=[CH:1]/C#N.[O+](=[O:2])[O-:3]
product: CC/C=[C:1](/C#N)[O:2]O[OH:3]
bonds: broken C1–H4; formed C1–O2, H4–O3
barrier: 140 ± 9 kJ/mol
reaction energy: -173 ± 3 kJ/mol


reactant: C/[CH:1]=[CH:2]\C#N.[O+](=[O:3])[O-:4]
product: C[C@H:1]1[C@@H:2](C#N)[O:3]O[O:4]1
bonds: formed C1–O4, C2–O3
barrier: 28 ± 2 kJ/mol
reaction energy: -203 ± 2 kJ/mol


reactant: N#C[CH:2]=[CH2:1].[O+](=[O:3])[O-:4]
product: N#C[CH:2]1[CH2:1][O:4]O[O:3]1
bonds: formed C1–O4, C2–O3
barrier: 27 ± 3 kJ/mol
reaction energy: -204 ± 3 kJ/mol

reactant: C=C[C:1]#[N:2].[O+](=[O:3])[O-:4]
product: C=C[C:1]1=[N:2][O:3]O[O:4]1
bonds: formed C1–O4, N2–O3
barrier: 82 ± 2 kJ/mol
reaction energy: -76 ± 3 kJ/mol


reactant: N#C/[CH:2]=[CH:1]\c1ccc(C(F)(F)F)cc1.[O+](=[O:3])[O-:4]
product: N#C[C@@H:2]1[C@H:1](c2ccc(C(F)(F)F)cc2)[O:3]O[O:4]1
bonds: formed C1–O3, C2–O4
barrier: 32 ± 5 kJ/mol
reaction energy: -189 ± 5 kJ/mol

reactant: N#C/C=C\[c:1]1ccc(C(F)(F)F)c[cH:2]1.[O+](=[O:3])[O-:4]
product: N#C/C=C\[C@@:1]12C=CC(C(F)(F)F)=C[C@@H:2]1[O:3]O[O:4]2
bonds: formed C1–O4, C2–O3
barrier: 61 ± 5 kJ/mol
reaction energy: -68 ± 5 kJ/mol


reactant: CC(=O)/[CH:1]=[CH:2]\C#N.[O+](=[O:3])[O-:4]
product: CC(=O)[C@@H:1]1[C@H:2](C#N)[O:3]O[O:4]1
bonds: formed C1–O4, C2–O3
barrier: 28 ± 3 kJ/mol
reaction energy: -198 ± 3 kJ/mol

reactant: CC(=O)/C=[CH:1]\C#N.[O+](=[O:2])[O-:3]
product: CC(=O)/C=[C:1](\C#N)[O:2]O[OH:3]
bonds: broken C1–H4; formed C1–O2, H4–O3
barrier: 136 ± 9 kJ/mol
reaction energy: -172 ± 3 kJ/mol

reactant: CC(=O)/[CH:1]=C\C#N.[O+](=[O:2])[O-:3]
product: CC(=O)/[C:1](=C\C#N)[O:2]O[OH:3]
bonds: broken C1–H4; formed C1–O2, H4–O3
barrier: 150 ± 9 kJ/mol
reaction energy: -182 ± 3 kJ/mol


reactant: N#C/C=C/C[CH:1]=[CH2:2].[O+](=[O:3])[O-:4]
product: N#C/C=C/C[CH:1]1[CH2:2][O:3]O[O:4]1
bonds: formed C1–O4, C2–O3
barrier: 16 ± 3 kJ/mol
reaction energy: -233 ± 3 kJ/mol